Isomers, calculated energies in kcal/mol (electronic energies, gas phase; best shapes found; machine-learned potential)

| isomer | energy |
|---|---|
| O[C@H]1C=NC[C@H]1O | 0.0 |
| OC1C=CN(O)C1 | 36.0 ± 0.5 |
| O[C@H]1C[C@@H]2ON2C1 | 42.7 ± 0.5 |

| isomer | energy |
|---|---|
| C=CCC1C=C1S(C)=O | 0.0 |
| C[S+]1OCC2CC3[C-]1C23 | 6.4 ± 0.6 |
| C=CC/C=C\C#S(C)=O | 10.2 ± 0.6 |
| [CH2-][S+]1OCCCC2C=C21 | 19.6 ± 0.6 |
| C=CC1C2[C-]([S+](C)O)C12 | 25.3 ± 0.6 |
| C=CC[C-]1C=C1[S+](C)O | 29.0 ± 0.6 |
| C=CCC1C=C1[S+]([CH2-])O | 29.8 ± 0.6 |

| isomer | energy |
|---|---|
| CC1=CC1Oc1ccccc1 | 0.0 |
| CC1=C[C@H]1[C@@H]1C=CC=CC1=O | 12.8 ± 0.4 |
| CC1(C2C=CC=CC2=O)C=C1 | 17.1 ± 0.5 |

| isomer | energy |
|---|---|
| CC(=N)CC=O | 0.0 |
| C=C(N)CC=O | 2.6 ± 0.4 |
| N=C1CC(O)C1 | 14.9 ± 0.4 |
| C=C1CC(O)N1 | 16.1 ± 0.4 |

| isomer | energy |
|---|---|
| CC(=O)CSC[N+](=O)[O-] | 0.0 |
| CC(=O)CSCON=O | 1.4 ± 0.6 |
| CC(=O)CS/C=[N+](/[O-])O | 14.0 ± 0.6 |
| C=[S+]CN([O-])OC(C)=O | 47.0 ± 2.1 |

| isomer | energy |
|---|---|
| C=C(C=O)CO | 0.0 |
| OCC1(O)C=C1 | 40.9 ± 0.2 |
| OCC1=CC1O | 42.0 ± 0.2 |
| O[C@H]1C[C@@]12CO2 | 43.5 ± 0.2 |